Calculated reactions, lowest barriers found (gas phase, no zero-point energy; reactants and products apart; closed-shell steps only; machine-learned potential)

# Br.O=CCc1cccs1
→ OC(Br)Cc1cccs1: activation energy 0.78 ± 0.03 eV, energy change -0.62 ± 0.03 eV  (addition)
→ O=CCC1(Br)C=CCS1: activation energy 1.04 ± 0.03 eV, energy change 0.08 ± 0.03 eV  (addition)
→ O=CCC1(Br)CC=CS1: activation energy 1.24 ± 0.03 eV, energy change 0.08 ± 0.03 eV  (addition)
→ O=CC[C@@H]1C=C[C@@H](Br)S1: activation energy 1.30 ± 0.03 eV, energy change 0.03 ± 0.03 eV  (addition)
→ O=CCC1=CCC(Br)S1: activation energy 1.57 ± 0.03 eV, energy change -0.01 ± 0.03 eV  (addition)

# OC1=C(Cl)C(=S)OCC1O
→ O=C1C(Cl)=C(S)OCC1O: activation energy 2.69 ± 0.03 eV, energy change -0.09 ± 0.03 eV  ([1,5] hydrogen shift)
→ C=O.O/C=C(/O)C(Cl)=C=S: activation energy 2.99 ± 0.03 eV, energy change 2.42 ± 0.03 eV  (retro-[4+2] cycloaddition)
→ O[C@@]12O[C@@H]1COC(S)=C2Cl: activation energy 3.01 ± 0.03 eV, energy change 1.09 ± 0.03 eV
→ OC1=C(O)C(Cl)=C(S)OC1: activation energy 3.02 ± 0.03 eV, energy change 0.51 ± 0.03 eV  ([1,5] hydrogen shift)
→ O=C[C@@H](O)[C@@H](O)C(Cl)=C=S: activation energy 3.16 ± 0.03 eV, energy change 1.10 ± 0.03 eV
→ O=C[C@@H](O)[C@H](O)C(Cl)=C=S: activation energy 3.26 ± 0.03 eV, energy change 1.06 ± 0.03 eV
→ O=C1COC(=S)C(Cl)=C1O.[H][H]: activation energy 3.75 ± 0.03 eV, energy change 1.05 ± 0.03 eV  (loss of hydrogen)

# C[Si@@H]1C=C[C@H](F)[C@H](Cl)N1N
→ C[Si@@H](Cl)/C=C\[C@H](F)/C=N/N: activation energy 0.99 ± 0.03 eV, energy change -0.23 ± 0.03 eV
→ C[Si@@]1(N)C=C[C@H](F)[C@H](Cl)N1: activation energy 2.96 ± 0.03 eV, energy change -2.37 ± 0.03 eV
→ C[Si@@H](N)N1C=C[C@H](F)[C@@H]1Cl: activation energy 3.02 ± 0.03 eV, energy change -1.68 ± 0.03 eV
→ C[Si@@H]1C[C@H]2NN1[C@@H](Cl)[C@H]2F: activation energy 3.31 ± 0.03 eV, energy change 0.21 ± 0.03 eV
→ C[Si@@H]1C=C=C[C@H](Cl)N1N.F: activation energy 3.65 ± 0.03 eV, energy change 1.81 ± 0.03 eV  (loss of hydrogen fluoride)

# C/C=C\B(O)O
→ CCC1OB1O: activation energy 3.00 ± 0.02 eV, energy change 1.37 ± 0.02 eV
→ C.C#CB(O)O: activation energy 4.76 ± 0.02 eV, energy change 1.17 ± 0.02 eV  (loss of methane)

# CN(CO)C(N)CS
→ C=O.CNC(N)CS: activation energy 1.58 ± 0.02 eV, energy change 0.72 ± 0.02 eV  (loss of formaldehyde)
→ CNCO.N=CCS: activation energy 2.29 ± 0.02 eV, energy change 0.74 ± 0.02 eV
→ CNCO.N/C=C\S: activation energy 2.79 ± 0.02 eV, energy change 0.67 ± 0.03 eV
→ CN(CO)C([NH3+])[CH-]S: activation energy 2.90 ± 0.02 eV, energy change 2.22 ± 0.02 eV  ([1,3] hydrogen shift)
→ CN(CO)C(C)(N)S: activation energy 2.99 ± 0.02 eV, energy change -0.05 ± 0.02 eV
→ C=S.CN(CN)CO: activation energy 3.34 ± 0.02 eV, energy change 1.25 ± 0.02 eV
→ C=C(N)N(C)CO.S: activation energy 3.39 ± 0.03 eV, energy change 0.47 ± 0.02 eV  (loss of hydrogen sulfide)

# OCC/C=C/OC(F)(F)F
→ C=CCOC(F)(F)F.C=O: activation energy 2.14 ± 0.03 eV, energy change 0.90 ± 0.03 eV  (loss of formaldehyde)
→ FC(F)(F)OC1CCCO1: activation energy 3.10 ± 0.03 eV, energy change -0.75 ± 0.03 eV
→ C=C/C=C/OC(F)(F)F.O: activation energy 3.10 ± 0.03 eV, energy change 0.38 ± 0.03 eV  (loss of water)
→ C/C=C/OC(F)(F)F.C=O: activation energy 4.06 ± 0.03 eV, energy change 0.81 ± 0.03 eV  (loss of formaldehyde)

# C=CCC(=O)Cc1ccccc1
→ O=C1CC2=C[C@@H]3C=C[C@H]2C[C@@H]3C1: activation energy 2.39 ± 0.02 eV, energy change 1.33 ± 0.02 eV
→ O=C1C=CC[C@@H]2C=CC=C[C@H]2C1: activation energy 2.78 ± 0.03 eV, energy change 0.70 ± 0.02 eV
→ C=CC/C(O)=C\c1ccccc1: activation energy 2.81 ± 0.02 eV, energy change 0.33 ± 0.02 eV  ([1,3] hydrogen shift)
→ C1=CC(Cc2ccccc2)OC1: activation energy 3.08 ± 0.09 eV, energy change 0.14 ± 0.02 eV
→ C=CCC(=O)/C=C1\C=CC=CC1: activation energy 3.85 ± 0.02 eV, energy change 1.21 ± 0.02 eV  ([1,3] hydrogen shift)

# CC(=O)[N+](=O)[O-]
→ CC(=O)ON=O: activation energy 1.22 ± 0.02 eV, energy change -0.53 ± 0.02 eV  ([1,2] shift of a group)
→ C=C=O.O=NO: activation energy 1.71 ± 0.02 eV, energy change 0.80 ± 0.02 eV  (loss of ketene)